[3,3] sigmatropic shift, calculated reaction energy and barrier (gas phase, electronic energies; closed-shell steps only)

(reaction energy, barrier; kJ/mol)
- C/C=C\C(=O)ON=C=O → CC(C=C=O)C(=O)N=O: 114 ± 9, 222 ± 3
- C=CNCC#N → C=C=NCC=N: 88 ± 2, 211 ± 2
- NCC=C=NC(F)(F)/C=C\O → N#C[C@@H](CN)[C@@H](O)C=C(F)F: -77 ± 3, 139 ± 3
- CN(C(=S)CF)N1C=C1 → C/N=C(/CF)SC1C=N1: -177 ± 3, 72 ± 3
- C=C=COC1(OC)C=NC1 → C=C(C=O)N1C=C(OC)C1: -99 ± 3, 133 ± 3
- C=CO/C(C=C)=C(/C)Cl → CC(Cl)=C=CCCC=O: -9 ± 3, 188 ± 3
- C=C=C(SC)N(N)C=C → CSC#CCC/C=N\N: -52 ± 3, 158 ± 3
- C=COC/C=N\C → C=CN(C)CC=O: -49 ± 2, 197 ± 3
- O=C=C=C(O)N=C=S → N#CSC(=O)C#CO: 78 ± 2, 143 ± 2
- C=C/C(=C/C)OC([SiH3])=S → CC=C=CCSC(=O)[SiH3]: 15 ± 3, 187 ± 3
- CS/C(C)=C(/CS)[SiH2]OC#N → CSC(C)(N=C=O)C(=[SiH2])CS: 172 ± 3, 229 ± 3
- C/N=C(\Br)NN1C=CC1 → CN(C(=N)Br)C1C=NC1: -113 ± 3, 131 ± 3